Easiest reactions found, calculated (electronic energies, gas phase; relative to separate molecules; products apart, ions in contact; machine-learned potential)

{
  "reactant": "O=C1C=CC(=O)C(F)/C1=C/[O-]",
  "reactions_kj_mol": [
    {
      "product": "O=CC1=CC(=O)C=CC1=O.[F-]",
      "reaction_energy": 73,
      "barrier": 99,
      "error": 3,
      "type": "dissociation"
    }
  ]
}

---

{
  "reactant": "C/N=C(\\Cl)C=N.CS/C=C(/N)Br",
  "reactions_kj_mol": [
    {
      "product": "CN[C@](Cl)(C=N)[C@@H](SC)C(=N)Br",
      "reaction_energy": -87,
      "barrier": 82,
      "error": 4,
      "type": "addition"
    },
    {
      "product": "C/N=C(\\Cl)C(Br)N/C(N)=C\\SC",
      "reaction_energy": -116,
      "barrier": 110,
      "error": 4
    }
  ]
}

---

{
  "reactant": "CC/C(O)=N/C(F)/C(C)=N/C",
  "reactions_kj_mol": [
    {
      "product": "CCC(=O)/N=C\\C(C)(F)NC",
      "reaction_energy": -6,
      "barrier": 111,
      "error": 3
    },
    {
      "product": "C=C(NC)C(F)NC(=O)CC",
      "reaction_energy": -34,
      "barrier": 172,
      "error": 3
    },
    {
      "product": "C/C=N\\C.CCC(=O)/N=C\\F",
      "reaction_energy": 98,
      "barrier": 265,
      "error": 3
    }
  ]
}

---

{
  "reactant": "O[C@H]1C[C@@]12CN2",
  "reactions_kj_mol": [
    {
      "product": "N=C1CC(O)C1",
      "reaction_energy": -137,
      "barrier": 182,
      "error": 9
    },
    {
      "product": "C=C1CNC1O",
      "reaction_energy": -100,
      "barrier": 214,
      "error": 9
    },
    {
      "product": "NCC1=CC1O",
      "reaction_energy": -4,
      "barrier": 344,
      "error": 2
    },
    {
      "product": "CC(O)C1=NC1",
      "reaction_energy": -58,
      "barrier": 349,
      "error": 2
    }
  ]
}